Isomers, calculated energies in kJ/mol (gas phase, no zero-point energy; best shapes found; machine-learned potential, ±2 kJ/mol)

C=C1CCCN1CCl  0
C=CC/C(C)=N/CCl  64
C/C(=N\CCl)C1CC1  78
C[C@]12C[C@H]1CN2CCl  140

---

CC(C)[C@H](N)[C@H](C)[SiH3]  0
CCC(N)C(C)(C)[SiH3]  4
C[C-](C)[C@H]([NH3+])[C@H](C)[SiH3]  308

---

C/C=C(C=O)/C=C/C(C)CC  0
C=CC(/C=C/C(C)CC)=C\O  26
C=C[C@H](C=O)/C=C/[C@H](C)CC  33

---

[O-]C(O)c1ccc(F)cc1  0
[O-]OCc1ccc(F)cc1  300
FC12C=CC(=C[CH-]1)COO2  525